Calculated relative energies of isomers, kcal/mol (gas phase, electronic energies; best shapes found; ±0.6 kcal/mol)

ON=C=C1C2CP12 < O=NC=C=C1CP1 ≈ ON=C=C=C1CP1
0, 11, 11

COC(O)(CCl)OSC < COC(O)(CCl)S(C)=O < [CH2-][S+](O)C(O)(CCl)OC
0, 8, 37